Computed reactant, transition state and product (electronic energies, gas phase; from a machine-learned potential, ±0.6 kcal/mol)

CCC(O)N1CCNC1 → C1CNCN1.CCC=O

23
reactant, positions in Å
C -2.53 -1.66 1.02
C -1.06 -1.29 0.83
C -0.90 0.11 0.28
O -1.52 1.07 1.12
N 0.49 0.47 0.12
C 1.25 -0.43 -0.74
C 2.41 0.45 -1.27
N 2.07 1.83 -0.89
C 0.67 1.78 -0.54
H -3.06 -1.63 0.07
H -3.02 -0.98 1.71
H -2.62 -2.67 1.42
H -0.59 -2.00 0.15
H -0.52 -1.35 1.78
H -1.44 0.20 -0.67
H -0.98 1.12 1.91
H 0.64 -0.79 -1.58
H 1.61 -1.30 -0.19
H 2.48 0.37 -2.36
H 3.37 0.17 -0.85
H 2.59 2.06 -0.05
H 0.06 1.83 -1.45
H 0.38 2.60 0.12

23
transition state, 38.4 kcal/mol above the reactant
C -2.81 -1.59 0.65
C -1.36 -1.31 0.28
C -1.11 0.19 0.35
O -1.23 0.75 1.58
N 0.38 0.56 0.15
C 1.45 -0.42 -0.12
C 2.60 0.43 -0.71
N 2.10 1.82 -0.76
C 0.67 1.68 -0.77
H -3.49 -1.11 -0.06
H -3.02 -1.20 1.64
H -3.01 -2.66 0.63
H -1.14 -1.68 -0.73
H -0.69 -1.80 0.98
H -1.67 0.70 -0.45
H 0.10 0.91 1.25
H 1.09 -1.16 -0.84
H 1.71 -0.94 0.80
H 2.84 0.10 -1.71
H 3.50 0.38 -0.11
H 2.37 2.30 0.09
H 0.33 1.41 -1.78
H 0.16 2.58 -0.44

23
product, 10.1 kcal/mol relative to the reactant
C -3.58 -1.41 0.96
C -2.10 -1.03 1.02
C -1.90 0.45 0.88
O -1.20 1.13 1.59
N 0.88 -0.02 -0.44
C 2.19 -0.61 -0.71
C 3.18 0.59 -0.88
N 2.34 1.80 -0.83
C 0.98 1.30 -1.06
H -4.04 -1.04 0.04
H -4.13 -0.99 1.80
H -3.70 -2.49 0.99
H -1.56 -1.48 0.19
H -1.63 -1.35 1.94
H -2.46 0.92 0.04
H 0.79 0.14 0.56
H 2.14 -1.18 -1.63
H 2.48 -1.28 0.10
H 3.69 0.53 -1.83
H 3.93 0.63 -0.09
H 2.37 2.18 0.10
H 0.84 1.18 -2.14
H 0.24 1.99 -0.67

Bond lengths, start to saddle to product (Å; atoms in order): C3–N5 1.45, 1.55, 3.11; O4–H16 0.96, 1.38, 2.45; N5–H16 2.40, 1.19, 1.01